Lowest calculated barriers found (gas phase, no zero-point energy; products apart; machine-learned potential)

COP(F)C(C)=C=CBr

| product | reaction energy (kcal/mol) | barrier (kcal/mol) |
|---|---|---|
| C=O.CC(/C=C\Br)=P/F | 21.8 ± 0.6 | 45.1 ± 0.7 |
| Br.C#CC(=C)P(F)OC | 21.5 ± 0.7 | 53.6 ± 0.7 |
| COP(F)C1(C)C=C1Br | 21.7 ± 0.6 | 62.8 ± 2.1 |
| CO/P=C(\C)C#CBr.F | 47.4 ± 0.6 | 70.6 ± 0.6 |
| C=C=C=CBr.COPF | 41.8 ± 0.6 | 72.7 ± 0.6 |

C=C(N)C(=O)C(N)(O)[SiH2]C

| product | reaction energy (kcal/mol) | barrier (kcal/mol) |
|---|---|---|
| C=C(N)C(=O)C(=O)[SiH2]C.N | 14.5 ± 0.7 | 38.8 ± 0.7 |
| C=C(N)C(=O)C(=N)[SiH2]C.O | 13.3 ± 0.7 | 55.3 ± 0.7 |
| C=C(N)C(O)([SiH-]C)C(=[NH2+])O | 44.4 ± 0.7 | 59.1 ± 0.7 |
| C[SiH2][C@](N)(O)[C@@]1(O)CC1=N | 36.4 ± 0.7 | 59.6 ± 0.7 |
| C[SiH2][C@]1(O)N[C@](C)(N)C1=O | 10.9 ± 0.7 | 61.4 ± 0.7 |